Calculated reaction energies (electronic energies, gas phase; reactants and products apart; closed-shell steps only)

**CO/C=C(\F)OCO**
  C=O.COCC(=O)F   energy change -10.6 ± 0.6 kcal/mol  (loss of formaldehyde)
  C=O.CO/C=C(/O)F   energy change +15.6 ± 0.6 kcal/mol  (loss of formaldehyde)

**COC(=O)OCC=O.NN**
  COC(=O)OCC(O)NN   energy change -20.0 ± 0.7 kcal/mol  (addition)
  COC(O)(NN)OCC=O   energy change -0.4 ± 0.7 kcal/mol  (addition)
  COC(=O)O.NNCC=O   energy change -9.2 ± 0.7 kcal/mol

**COC(=O)OCO.CS**
  COC(=O)SC.OCO   energy change +2.6 ± 0.6 kcal/mol
  CO.CSC(=O)OCO   energy change +4.2 ± 0.6 kcal/mol
  COC(O)(CS)OCO   energy change +6.0 ± 0.6 kcal/mol  (addition)

**C=CC=C.COC(=O)OCS(C)=O**
  C=CC(C)O[S+]([CH2-])COC(=O)OC   energy change +13.8 ± 0.9 kcal/mol  (addition)
  C=C=CCOC(OC)OCS(C)=O   energy change +31.0 ± 0.9 kcal/mol  (addition)
  C=CC(C)C(OC(=O)OC)S(C)=O   energy change -24.0 ± 0.9 kcal/mol  (addition)
  C=CC(C)COC(=O)OCS(C)=O   energy change -22.9 ± 0.9 kcal/mol  (addition)

**C=C=C(Br)C1CC1=C**
  C=C1C=C(Br)C(=C)C1   energy change -56.5 ± 0.6 kcal/mol  ([3,3] sigmatropic shift)
  C#CC/C=C(/Br)C=C   energy change -17.1 ± 0.6 kcal/mol
  C#C/C(Br)=C/C(=C)C   energy change -19.2 ± 0.6 kcal/mol
  C=C1C=C1.CC#CBr   energy change +48.2 ± 0.6 kcal/mol

**CCCN(CN)CN**
  CC/C=N/CN.CN   energy change +12.8 ± 0.6 kcal/mol  (loss of methylamine)
  C.C=CN(CN)CN   energy change +13.3 ± 0.6 kcal/mol  (loss of methane)

**O=CCC1C/C1=C1\CCO1**
  C=C=C1CC1CC=O.C=O   energy change +25.1 ± 0.4 kcal/mol  (retro-[2+2] cycloaddition)
  O=CCC1CC1=C=CCO   energy change +5.4 ± 0.4 kcal/mol

**C=CCC(=C)/N=C(\S)NC**
  C=CC/C(C)=N/C(=S)NC   energy change -13.5 ± 0.7 kcal/mol  ([1,5] hydrogen shift)
  C=CCC(=C)/N=C(\[S-])[NH2+]C   energy change +14.8 ± 0.7 kcal/mol  ([1,3] hydrogen shift)
  C=CCC(=C)N=C=NC.S   energy change +23.4 ± 0.7 kcal/mol  (loss of hydrogen sulfide)
  C=C=NC(S)(CC=C)NC   energy change +22.9 ± 0.7 kcal/mol  ([3,3] sigmatropic shift)
  C=C=NC(=S)NC.C=CC   energy change +22.1 ± 0.7 kcal/mol  (loss of propene)
  CN/C(S)=N/C1C=CCC1   energy change -12.4 ± 0.7 kcal/mol